Computed reactant, transition state and product (gas phase, no zero-point energy; machine-learned potential, ±0.7 kcal/mol)

C=NC[C@H](C)C[C@H](Br)C=O → Br.C=NCC(C)/C=C/C=O (loss of hydrogen bromide)

22
reactant, positions in Å
C -1.918 0.117 -2.826
N -0.924 -0.235 -2.123
C -0.157 0.828 -1.497
C -0.103 0.660 0.021
C 0.632 1.847 0.633
C 0.508 -0.696 0.371
C 0.490 -1.040 1.855
Br 2.089 -0.414 2.800
C 0.486 -2.531 2.075
O -0.418 -3.113 2.617
H -2.523 -0.643 -3.307
H -2.198 1.165 -2.973
H 0.862 0.780 -1.891
H -0.567 1.818 -1.739
H -1.136 0.661 0.385
H 1.681 1.846 0.337
H 0.183 2.782 0.295
H 0.596 1.829 1.719
H 1.529 -0.764 -0.013
H -0.074 -1.460 -0.149
H -0.357 -0.601 2.376
H 1.369 -3.065 1.684

22
transition state, 54.4 kcal/mol above the reactant
C -1.584 -0.001 -3.128
N -0.755 -0.305 -2.219
C -0.109 0.792 -1.521
C -0.346 0.670 -0.017
C 0.277 1.852 0.718
C 0.181 -0.666 0.469
C 0.185 -1.037 1.811
Br 2.867 -0.665 2.154
C 0.415 -2.446 2.235
O -0.137 -2.870 3.220
H -2.094 -0.795 -3.662
H -1.811 1.031 -3.405
H 0.964 0.728 -1.715
H -0.462 1.770 -1.868
H -1.428 0.677 0.142
H 1.352 1.889 0.545
H -0.164 2.784 0.369
H 0.121 1.793 1.793
H 1.385 -0.555 0.813
H 0.205 -1.474 -0.258
H -0.040 -0.338 2.607
H 1.029 -3.065 1.569

22
product, +12.8 kcal/mol relative to the reactant
C -1.524 0.081 -3.238
N -0.796 -0.299 -2.274
C -0.102 0.733 -1.525
C -0.446 0.634 -0.042
C 0.225 1.766 0.733
C -0.083 -0.723 0.498
C -0.198 -1.104 1.779
Br 3.644 -0.193 1.781
C 0.169 -2.469 2.174
O 0.094 -2.892 3.306
H -2.066 -0.659 -3.816
H -1.632 1.132 -3.521
H 0.971 0.572 -1.650
H -0.340 1.738 -1.894
H -1.532 0.747 0.051
H 1.311 1.700 0.647
H -0.087 2.732 0.338
H -0.033 1.733 1.789
H 2.246 -0.441 1.826
H 0.281 -1.452 -0.220
H -0.581 -0.455 2.557
H 0.532 -3.110 1.350

Bond lengths, start to saddle to product (Å; atoms in order): C6–H19 1.09, 1.26, 2.70; C7–Br8 1.96, 2.73, 3.95; Br8–H19 2.89, 2.00, 1.42